Loss of hydrogen sulfide, calculated reaction energy (gas phase, electronic energies; products apart; closed-shell steps only; machine-learned potential, ±2 kJ/mol)

(reaction energy; kJ/mol)
- COC1=CCCN1S → COC1=NCC=C1.S: -41
- CC(S)(CN)CCl → C/C(=C\N)CCl.S: +68
- CCO/C=C1/CCC(O)(S)S1 → CCO/C=C1/CCC(=O)S1.S: +5
- CC1=CCC1(S)C(=O)Br → CC1=CC=C1C(=O)Br.S: +211
- CC(S)(CN)CCl → C/C(=C\Cl)CN.S: +91
- C[SiH2]N(C#N)C(O)(S)Cl → C[SiH2]N(C#N)C(=O)Cl.S: -19
- CCCC(S)C=C=N → CCC/C=C\C#N.S: -33
- F[C@]1(Cl)C[C@@H]1S → FC1(Cl)C=C1.S: +152
- C[C@H](C[C@H](S)Cl)SCO → CC(/C=C/Cl)SCO.S: +89
- CCCC(S)C=C=N → CCCC=C=C=N.S: +135